Easiest computed reactions found for C=C(C)CC(=O)O, by partner (gas phase, no zero-point energy; reactants and products apart; ±0.6 kcal/mol)

barrier and reaction energy in kcal/mol
ozone → CC1(CC(=O)O)COOO1   5.5   -56.3
dimethylborane → C=C(C)CC(O)OB(C)C   7.0   -37.5
nitrone → CN1CC(C)(CC(=O)O)CO1   16.2   -30.1
hydrogen chloride → C=C(C)CC(O)(O)Cl   25.4   4.4
hydrogen cyanide → C/C(=C/C(=O)O)CC=N   32.0   -12.3
methyl vinyl ether → C=C(CC(=O)O)CC(C)OC   37.5   -21.9
hydrogen fluoride → C=C(C)CC(=O)F.O   37.8   5.7
furan → C=C(C)CC(=O)OC1CC=CO1   40.5   -1.4
ethanol → C=C(C)CC(O)(O)OCC   40.7   -1.7